Loss of hydrogen cyanide: 6 computed examples (gas phase, electronic energies; closed-shell steps only; from a machine-learned potential)

(barrier; kJ/mol)
CCC(C)(C=N)C=O>>C#N.CC/C(C)=C/O  163 ± 2
CCC(C)(C=N)C=O>>C#N.CC/C(C)=C\O  164 ± 2
C=NC#CC(N=C)OC>>C#N.C=NC=C=COC  173 ± 3
CCN(O)/N=C\Br>>C#N.CCN(O)Br  229 ± 9
CCC(C)(C=N)C=O>>C#N.CCC(C)C=O  389 ± 3
CN(CCC=N)OCO>>C#N.CCN(C)OCO  437 ± 3